Computed activation energies (gas phase, no zero-point energy; machine-learned potential, ±0.5 kcal/mol)

CC=[C:2]=CC(Cl)=[CH2:1]>>C/C=[C:2]1/C=C(Cl)[CH2:1]1
formed C1–C2
barrier 36.4 kcal/mol

C[CH:2]=C=CC(Cl)=[CH2:1]>>C[C:2]#C/C=C(/Cl)[CH3:1]
broken C2–H3; formed C1–H3
barrier 48.7 kcal/mol

Cl[C:2](C=[C:3]=C[CH3:4])=[CH2:1]>>Cl[C:2]1([CH3:1])C=[C:3]1C=[CH2:4]
broken C4–H5; formed C1–H5, C2–C3
barrier 55.1 kcal/mol

C=C(Cl)C=[C:1]=C[CH3:2]>>C=C(Cl)/C=[CH:1]\C=[CH2:2]
broken C2–H3; formed C1–H3
barrier 71.6 kcal/mol